Calculated reaction energies (electronic energies, gas phase; reactants and products apart; closed-shell steps only; machine-learned potential, ±0.7 kcal/mol)

{"reactant": "C1NN2CC12.O=NC[SiH3]", "reactions_kcal_mol": [{"product": "[O-][N+]1(C[SiH3])CN2NCC21", "reaction_energy": -12.5}]}

{"reactant": "CC[C@](Cl)(/C(O)=C/F)[C@@H](N)F", "reactions_kcal_mol": [{"product": "CCC(Cl)(C=N)/C(O)=C/F.F", "reaction_energy": 17.1, "type": "loss of hydrogen fluoride"}, {"product": "CCC(/C(O)=C/F)=C(\\N)F.Cl", "reaction_energy": 18.5, "type": "loss of hydrogen chloride"}, {"product": "CC/C(Cl)=C(/O)CF.N=CF", "reaction_energy": 18.5}, {"product": "C/C=C(\\C(O)=C\\F)C(N)F.Cl", "reaction_energy": 17.4, "type": "loss of hydrogen chloride"}]}

{"reactant": "CCNC(=O)C#CN", "reactions_kcal_mol": [{"product": "CCNC(O)=C=C=N", "reaction_energy": 15.4, "type": "[1,5] hydrogen shift"}, {"product": "CCN.N=C=C=C=O", "reaction_energy": 22.0}, {"product": "C#CN.CCN=C=O", "reaction_energy": 19.3}, {"product": "C=C.N=C(O)C#CN", "reaction_energy": 35.0, "type": "loss of ethylene"}, {"product": "CCNC(=O)C=C=N", "reaction_energy": -14.7}]}

{"reactant": "C=C=CC(=C=C(C)Cl)SC", "reactions_kcal_mol": [{"product": "C=C1C=C(SC)/C1=C(\\C)Cl", "reaction_energy": -22.3, "type": "ring closure (ring of 4)"}, {"product": "C=C(Cl)/C=C(\\C#CC)SC", "reaction_energy": -13.6, "type": "[1,5] shift of a group"}, {"product": "C#C[C@H]1C(SC)=C1[C@H](C)Cl", "reaction_energy": 16.2}, {"product": "C#C/C=C(/[C-]=C(/C)Cl)[SH+]C", "reaction_energy": 58.6, "type": "[1,5] hydrogen shift"}]}